Computed reactions, easiest found (gas phase, no zero-point energy; relative to separate molecules; products apart, ions in contact; from a machine-learned potential)

**C=C/C(P)=C\O.F[C@@]12B[C@@H]1C2**

| product | reaction energy (kcal/mol) | barrier (kcal/mol) |
|---|---|---|
| C=C/C(P)=C\OBC1(F)CC1 | -63.0 ± 0.8 | 10.7 ± 0.8 |
| OC/C(P)=C/CB1[C@@H]2C[C@]12F | -24.7 ± 0.8 | 51.6 ± 0.8 |

* * *

**CC(Cl)C1=CCCN1O**

| product | reaction energy (kcal/mol) | barrier (kcal/mol) |
|---|---|---|
| C[C@@H](Cl)C1=NCC[C@@H]1O | -37.5 ± 0.6 | 44.2 ± 0.6 |
| CC(Cl)C1=NCC=C1.O | -29.9 ± 0.6 | 44.7 ± 2.1 |
| C=CC1=CCC[NH+]1O.[Cl-] | 8.7 ± 0.6 | 52.1 ± 0.6 |
| C/C=C1\C=CC[NH+]1O.[Cl-] | 5.8 ± 0.6 | 59.1 ± 0.6 |
| C[C@@H](Cl)[C@]12CCCN1O2 | -0.6 ± 0.6 | 65.6 ± 0.6 |
| C/C=C\C(=N\O)C(C)Cl | 2.7 ± 0.6 | 73.4 ± 0.7 |
| CC/C=C(\N=O)C(C)Cl | 15.9 ± 0.6 | 105.8 ± 0.7 |

* * *

**CNC(C)(CN)C(C)=C=N**

| product | reaction energy (kcal/mol) | barrier (kcal/mol) |
|---|---|---|
| C[NH2+]C(C)(CN)[C-](C)C#N | 16.7 ± 0.7 | 32.9 ± 0.7 |
| C=C(CN)C(C)=C=N.CN | 15.4 ± 0.7 | 70.3 ± 0.7 |